Computed reactions and their energies (gas phase, no zero-point energy; relative to separate molecules; products apart, ions in contact; closed-shell steps only)

reaction, reaction energy (kcal/mol)
CON([C@H](C)O)[C@H](C)CN >> C/C(O)=N/C(C)CN.CO  -34.1 ± 0.7
C[C@H]1C[C@](C)(O)[C@@H]1C >> C/C=C(/C)O.C=CC  19.6 ± 0.3
C[C@H]1C[C@](C)(O)[C@@H]1C >> CC1=C[C@H](C)[C@H]1C.O  17.6 ± 0.3
C[C@H]1C[C@](C)(O)[C@@H]1C >> CCC(C)CC(C)=O  -14.5 ± 0.3
C[C@H]1C[C@](C)(O)[C@@H]1C >> C.C[C@H]1CC(=O)[C@@H]1C  7.7 ± 0.3
C=CNS.Cc1csc(Br)c1 >> CC1=C[C@]2(Br)C[C@H](NS)[C@H]1S2  -12.0 ± 0.8
C=CNS.Cc1csc(Br)c1 >> C=CN[S-].CC1=CC(Br)[S+]=C1  31.1 ± 2.2
C=CNS.Cc1csc(Br)c1 >> CC1(C/C=N/S)C=C(Br)SC1  -11.1 ± 0.8
C=CNS.Cc1csc(Br)c1 >> CC1=CS[C@H](Br)[C@H]1C/C=N/S  -14.2 ± 0.8
NC1C=C(Cl)CS1 >> N=C/C=C(/Cl)CS  14.2 ± 0.5
NC1C=C(Cl)CS1 >> N/C=C/C(Cl)C=S  16.7 ± 0.5
NC1C=C(Cl)CS1 >> Clc1ccsc1.N  -2.1 ± 0.5
NC1C=C(Cl)CS1 >> NC1(Cl)C=CSC1  -3.3 ± 0.5
NC1C=C(Cl)CS1 >> Cl[C@H]1CS[C@@H]2N[C@H]12  17.0 ± 0.5
NC1C=C(Cl)CS1 >> C=C(Cl)CSC=N  14.3 ± 0.5
CCCCC(Cl)(C#CO)C=O >> CCCCC(=C=C=O)C=O.Cl  -4.9 ± 0.8
CCCCC(Cl)(C#CO)C=O >> CCC/C=C(\C#CO)C=O.Cl  7.9 ± 0.8
CCCCC(Cl)(C#CO)C=O >> CCCCC(=C=O)C#CO.Cl  13.5 ± 0.8
CCCCC(Cl)(C#CO)C=O >> CCCCC(Cl)(C=O)C=C=O  -31.7 ± 0.8
C1CC2(C1)CN2.CC(Cl)=C=CN >> C/C(Cl)=C1\CC[C@]2(CN2)C[C@H]1N  -58.3 ± 0.8